Ring closure (ring of 4), calculated reaction energy and barrier (gas phase, no zero-point energy; machine-learned potential, ±0.6 kcal/mol)

reaction energy, barrier in kcal/mol
C=CC1=CCC=C1Cl>>ClC1=CCC2CC=C12  +26  50
N=C=C(N)C(F)=C=S>>N=C1C(=S)C(F)=C1N  -35  7
C=C(C)/C=C(\Br)OCN(C)O>>CC1=CC(Br)(OCN(C)O)C1  +1  45
C=C(F)C(=C=O)C=N>>N=CC1=C(F)CC1=O  +3  28
C=C(C)C(=O)C(=N)F>>CC1=C(C(=N)F)OC1  +22  51
C=C/C(=C/CO)CC>>CCC1=CCC1CO  +7  44